Isomers, calculated energies in kJ/mol (gas phase, no zero-point energy; best shapes found)

isomer,energy
COCC(S)C(=N)SC,0
COC/C(SC)=C(\N)S,7 ± 3
COC/C(S)=C(\N)SC,16 ± 3
COCC(=S)C(N)SC,24 ± 3

isomer,energy
O=CC(=O)N/C(=C\CBr)N=S,0
O=CC(=O)N/C(=C/CBr)N=S,2 ± 9
N=C(C=O)OSN=C=CCBr,95 ± 9

isomer,energy
C[C@](N)(O)[C@@H](N)S,0
C[C@](N)(O)[C@@H]([NH3+])[S-],62 ± 2
CC([NH3+])(O)[C-](N)S,234 ± 2

isomer,energy
NC1=C(O)CSPC1,0
NC1(C(=O)CS)CP1,93 ± 2
N=C(CP)C1(O)CS1,114 ± 2
N[C@]1([C@]2(O)CS2)CP1,132 ± 2

isomer,energy
N=C1CC/N=C\CCO1,0
C1=C2NC(CCO2)NC1,93 ± 3
C1CC2=NC(CCO2)N1,102 ± 3

isomer,energy
COC(N)(N)C1CCCC1,0
CCCC1(C)COC1(N)N,40 ± 3
C=C(CCC)C(N)(N)OC,69 ± 3